Lowest calculated barriers found (gas phase, no zero-point energy; products apart; machine-learned potential)

C[C@@H]1CC[C@]1(N)[C@H](N)F
→ C[C@@H]1CC[C@]1(N)C=N.F: Ea = 181 ± 3 kJ/mol, energy change 76 ± 3 kJ/mol  (loss of hydrogen fluoride)
→ C/C=C(/N)C(N)F.C=C: Ea = 292 ± 9 kJ/mol, energy change 97 ± 3 kJ/mol  (retro-[2+2] cycloaddition)